Isomers by computed energy, kcal/mol (electronic energies, gas phase; best shapes found)

isomer,energy
C/N=C/N(C)CC(O)COC,0.0
C/N=C\N(C)CC(O)COC,9.2 ± 0.8
C=NCN(C)CC(O)COC,14.5 ± 0.8
COCC1CN(C)CN(C)O1,36.3 ± 0.8

---

isomer,energy
CC(=O)CCC(=O)CO,0.0
CC1=CCC(O)(CO)O1,7.3 ± 0.4
C=C1CCC(O)(CO)O1,7.9 ± 0.4
CC1(O)CC=C(CO)O1,10.5 ± 0.4
C=C(O)CCC(=O)CO,12.3 ± 0.4
CC(=O)CC/C(O)=C\O,13.1 ± 0.4
CC(=O)CCC1(O)CO1,21.7 ± 0.4